[R]CC(=O)Cl with 1,3-butadiene (addition): calculated barriers against R (electronic energies, gas phase; relative to separate molecules; lowest routes found; from a machine-learned potential, ±0.7 kcal/mol)

R = difluoromethyl: C=CC=C.O=C(Cl)CC(F)F → C=CC(C)O/C(Cl)=C\C(F)F

| R | barrier relative to R = H (kcal/mol) | reaction energy (kcal/mol) |
|---|---|---|
| vinyl | -6.7 | -0.7 |
| trifluoromethyl | -3.3 | +3.7 |
| trifluoromethoxy | -2.4 | +3.8 |
| fluoro | -1.4 | +7.0 |
| difluoromethyl | -1.3 | +3.5 |
| H | 0.0 | +6.6 |
| aminomethyl | +2.9 | +5.9 |
(R = H: 41.8 kcal/mol)